Isomers, calculated energies in kcal/mol (electronic energies, gas phase; best shapes found; machine-learned potential, ±0.6 kcal/mol)

C=NC=C=C(C)Br  0
C=C=C(Br)/C=N\C  3
C=N/C=C1/CC1Br  7
C/N=C\C1=C(Br)C1  19

N=CC1CCNC1  0
N/C=C1/CCNC1  1
C=C(CN)CC=N  9
NCC12CCN1C2  31

C/C=C(\C(C)=O)C(C)(N)F  0
C=C/C(=C(\C)O)C(C)(N)F  3
C=C(O)/C(=C\C)C(C)(N)F  8
C=C1O[C@@]1(CC)[C@](C)(N)F  26

N=C(OC=O)C(=O)CCl  0
O=COC1(CCl)NC1=O  21
O=CO/C(CCl)=C1/NO1  70
O=CO[C@@]1(CCl)[C@H]2ON21  79

O=CON1CCC(Br)C1  0
Br[C@@H]1O[C@H]2CCN(C2)O1  17
OC(Br)ON1C=CCC1  18
OC(Br)ON1CC=CC1  19

CC(C)/C(NC=O)=C(/O)Br  0
C[C@@H]1C[C@H](O)N/C1=C(\O)Br  9
CC(CC=O)/C(N)=C(/O)Br  16